Calculated start, saddle point and product (gas phase, no zero-point energy; machine-learned potential, ±0.6 kcal/mol)

C=C(C)S/C(=C/O)NC → CNC1(C=O)SC1(C)C

Reactant (Å):
C 1.864 0.692 2.567
C 1.076 0.185 1.616
C 0.057 -0.881 1.872
S 1.318 0.736 -0.053
C -0.298 0.626 -0.752
C -1.092 1.708 -0.787
O -2.308 1.691 -1.361
N -0.791 -0.552 -1.395
C -0.002 -0.951 -2.562
H 2.577 1.476 2.353
H 1.811 0.313 3.578
H 0.017 -1.114 2.935
H -0.934 -0.553 1.556
H 0.303 -1.792 1.324
H -0.812 2.659 -0.362
H -2.412 0.776 -1.676
H -0.826 -1.318 -0.735
H -0.065 -0.168 -3.314
H 1.052 -1.116 -2.321
H -0.421 -1.865 -2.979

Transition state (Å), 57.0 kcal/mol above it:
C 0.124 1.103 1.828
C 0.803 -0.038 1.381
C 0.228 -1.389 1.634
S 2.144 -0.029 0.185
C 0.823 0.256 -0.938
C 0.338 1.556 -0.796
O -0.881 1.802 -0.428
N 0.074 -0.814 -1.401
C -1.022 -0.519 -2.312
H 0.654 2.051 1.801
H -0.523 0.945 2.684
H -0.521 -1.358 2.424
H -0.244 -1.741 0.708
H 1.011 -2.100 1.893
H 1.093 2.326 -0.622
H -0.726 1.423 0.787
H 0.660 -1.579 -1.695
H -1.821 -0.016 -1.776
H -0.704 0.131 -3.133
H -1.394 -1.456 -2.718

Product (Å), at -10.2 kcal/mol:
C 0.368 1.108 1.783
C 0.606 -0.038 0.826
C 0.036 -1.347 1.322
S 2.265 -0.158 0.080
C 0.615 0.189 -0.654
C 0.639 1.591 -1.193
O 0.320 1.839 -2.332
N 0.041 -0.803 -1.497
C -1.416 -0.678 -1.581
H 0.898 2.013 1.502
H 0.707 0.818 2.776
H -1.028 -1.231 1.536
H 0.171 -2.135 0.589
H 0.533 -1.627 2.250
H 1.015 2.374 -0.519
H -0.700 1.326 1.842
H 0.434 -0.692 -2.423
H -1.854 -0.898 -0.609
H -1.750 0.312 -1.904
H -1.785 -1.416 -2.288

Bond lengths, start to saddle to product (Å; atoms in order): O7–H16 0.97, 1.28, 4.33; C1–H16 6.02, 1.38, 1.09; C2–C5 2.77, 2.34, 1.50